[1,3] hydrogen shift: 6 computed examples (electronic energies, gas phase; closed-shell steps only; ±2 kJ/mol)

(reaction energy, barrier; kJ/mol)
O=C(NS)NC1CO1 → O/C(=N/S)NC1CO1: 60, 181
CS(=O)CC(C)(C)C → [CH2-][S+](O)CC(C)(C)C: 120, 207
C=CNC(=O)NC(N)=O → C=C/N=C(/O)NC(N)=O: 95, 232
NC(=O)NC(N)=O → N=C(O)NC(N)=O: 74, 246
NC(=O)NB(O)O → N=C([O-])[NH2+]B(O)O: 172, 256
C=C1NCC(C)C1(C)C → CC1=NCC(C)C1(C)C: -32, 266